Calculated reactions, lowest barriers found (gas phase, electronic energies; products apart; machine-learned potential)

Reactant: OSC#CC1=C(Cl)CCO1
Product: O=S=C=C=C1OCCC1Cl
Barrier: 45.1 ± 0.8 kcal/mol
Reaction energy: 1.7 ± 0.7 kcal/mol

Reactant: OSC#CC1=C(Cl)CCO1
Product: OSC=C=C1OCC=C1Cl
Barrier: 80.6 ± 0.7 kcal/mol
Reaction energy: -2.4 ± 0.7 kcal/mol

Reactant: CCO[C@H]1ON[C@H]1C
Product: CC=N.CCOC=O
Barrier: 40.0 ± 2.1 kcal/mol
Reaction energy: -46.5 ± 0.6 kcal/mol

Reactant: C=NC1(SN=N)CN1
Product: C=NC(=S)NC.N#N
Barrier: 17.9 ± 0.7 kcal/mol
Reaction energy: -86.7 ± 0.6 kcal/mol

Reactant: C=NC1(SN=N)CN1
Product: C=NC1(S)CN1.N#N
Barrier: 24.1 ± 0.6 kcal/mol
Reaction energy: -56.4 ± 0.6 kcal/mol

Reactant: C=NC1(SN=N)CN1
Product: S=NNC/N=C1/CN1
Barrier: 40.3 ± 0.6 kcal/mol
Reaction energy: 5.4 ± 0.6 kcal/mol

Reactant: C=NC1(SN=N)CN1
Product: C/N=C(\C=N)SN=N
Barrier: 55.9 ± 0.6 kcal/mol
Reaction energy: -10.8 ± 0.6 kcal/mol

Reactant: C=C=NC(=O)O/N=N/OCl
Product: C=C=NC(=O)ON(Cl)N=O
Barrier: 20.3 ± 2.1 kcal/mol
Reaction energy: -5.1 ± 0.7 kcal/mol

Reactant: C=C=NC(=O)O/N=N/OCl
Product: C=C(N=C=O)N(N=O)OCl
Barrier: 31.0 ± 0.7 kcal/mol
Reaction energy: -9.0 ± 0.7 kcal/mol

Reactant: C=C=NC(=O)O/N=N/OCl
Product: C#C/N=C(\O)O/N=N/OCl
Barrier: 45.1 ± 0.7 kcal/mol
Reaction energy: 22.1 ± 0.7 kcal/mol

Reactant: CC[C@H]1N[C@H](C)O[C@@]1(C)O
Product: C/C=N/C(CC)C(C)(O)O
Barrier: 47.5 ± 0.8 kcal/mol
Reaction energy: 8.5 ± 0.7 kcal/mol

Reactant: C#CC(=O)C(F)=C=CN
Product: C#C/C(O)=C(\F)C#CN
Barrier: 40.9 ± 0.6 kcal/mol
Reaction energy: 7.6 ± 0.6 kcal/mol

Reactant: C#CC(=O)C(F)=C=CN
Product: C#CC(=O)C#CC=N.F
Barrier: 40.9 ± 0.6 kcal/mol
Reaction energy: 13.6 ± 0.6 kcal/mol

Reactant: C#CC(=O)C(F)=C=CN
Product: C#Cc1oc(N)cc1F
Barrier: 42.4 ± 0.6 kcal/mol
Reaction energy: -31.4 ± 0.6 kcal/mol

Reactant: C#CC(=O)C(F)=C=CN
Product: C#CC(=O)/C(F)=C\C=N
Barrier: 46.1 ± 0.6 kcal/mol
Reaction energy: -16.0 ± 0.6 kcal/mol